Calculated start, saddle point and product (gas phase, electronic energies; ±0.6 kcal/mol)

C/C=N/[C@H]1CC[C@@H]1O → CC/N=C/CCC=O

Start (Å)
C -3.171 -0.948 -0.205
C -1.769 -0.783 0.274
N -0.865 -0.259 -0.446
C 0.445 -0.125 0.135
C 1.658 -0.586 -0.698
C 2.430 0.638 -0.148
C 1.069 1.283 0.121
O 0.992 2.077 1.279
H -3.848 -0.351 0.408
H -3.254 -0.635 -1.241
H -3.488 -1.986 -0.110
H -1.547 -1.132 1.291
H 0.504 -0.525 1.156
H 2.055 -1.577 -0.496
H 1.443 -0.484 -1.759
H 2.920 0.406 0.797
H 3.121 1.160 -0.803
H 0.714 1.819 -0.762
H 0.164 2.560 1.264

Saddle point (Å), 51.4 kcal/mol above the start
C -2.974 0.079 0.288
C -1.529 -0.213 0.587
N -0.740 -0.622 -0.439
C 0.533 -0.765 -0.082
C 1.797 -0.858 -0.910
C 2.330 0.416 -0.209
C 0.928 1.036 -0.146
O 0.293 1.584 0.835
H -3.404 0.719 1.057
H -3.065 0.582 -0.672
H -3.562 -0.839 0.251
H -1.321 -0.647 1.571
H 0.739 -0.943 0.980
H 2.379 -1.768 -0.795
H 1.594 -0.674 -1.964
H 2.706 0.188 0.787
H 3.052 1.024 -0.750
H 0.602 1.318 -1.155
H -0.785 0.936 0.826

Product (Å), -9.1 kcal/mol from the start
C -3.034 -1.093 0.194
C -1.919 -0.236 0.768
N -0.856 -0.081 -0.212
C 0.297 -0.493 0.112
C 1.465 -0.358 -0.813
C 2.476 0.663 -0.281
C 1.888 2.047 -0.245
O 1.950 2.787 0.706
H -3.845 -1.196 0.914
H -3.428 -0.644 -0.715
H -2.663 -2.086 -0.051
H -1.543 -0.671 1.702
H 0.492 -0.932 1.098
H 1.961 -1.324 -0.924
H 1.094 -0.052 -1.791
H 2.824 0.407 0.719
H 3.343 0.691 -0.945
H 1.374 2.365 -1.170
H -2.301 0.760 0.994

Bond lengths, start to saddle to product (Å; atoms in order): C4–C7 1.54, 1.85, 3.02; O8–H19 0.96, 1.26, 4.72; C2–H19 3.99, 1.39, 1.09